Partners for CC#CCCl: lowest calculated barriers found (electronic energies, gas phase; relative to the pair in contact; products in contact; ±2 kJ/mol)

| partner | products | barrier (kJ/mol) | reaction energy (kJ/mol) |
|---|---|---|---|
| methanethiolate | CC#CCSC.[Cl-] | 22 | -128 |
| dihydrogen phosphate | CC#CCOP(=O)(O)O.[Cl-] | 81 | 12 |
| methaniminium | C=C=C(C[NH3+])CCl | 52 | -105 |
| acetylium | CC1=[O+]CC(Cl)=C1C | 22 | -250 |
| cyanomethanide | CC#CCCC#N.[Cl-] | 26 | -245 |